Calculated reactions (gas phase, electronic energies; relative to separate molecules; closed-shell steps only; from a machine-learned potential)

From CC1(C(=O)SN)CS1=O

| product | barrier (kJ/mol) |
|---|---|
| C=C(CSO)C(=O)SN | 116 ± 3 |

From C=C1CC(=S)O1.FC1(F)ONP1

| product | barrier (kJ/mol) |
|---|---|
| CC1(P2NOC2(F)F)CC(=S)O1 | 127 ± 4 |
| FC1(F)ONP1CC1CC(=S)O1 | 129 ± 4 |
| CC1(N2OC(F)(F)P2)CC(=S)O1 | 202 ± 4 |
| C=C(O)CC(=S)P1NOC1(F)F | 234 ± 4 |

From CC1=C=CC[SiH2]C1N

| product | barrier (kJ/mol) |
|---|---|
| CC1=[C-][C@H]2C[SiH2][C@@H]1[NH2+]2 | 119 ± 2 |
| CC#CCC[SiH2]C=N | 208 ± 2 |

From CC(C#N)(C#N)NO

| product | barrier (kJ/mol) |
|---|---|
| CC(=C=N)C#N.N=O | 223 ± 2 |
| C=C(C#N)C#N.NO | 244 ± 9 |
| CC(=N)C#N.N#CO | 266 ± 2 |
| CC1(C#N)NOC1=N | 339 ± 2 |
| CC(O)(C#N)NC#N | 359 ± 2 |
| CNC(O)(C#N)C#N | 382 ± 3 |

From C=C(C)C(C)(C=C=O)N=N

| product | barrier (kJ/mol) |
|---|---|
| CC(C)=C(C)C=C=O.N#N | 42 ± 3 |
| C=C(C)/C(C)=C/C=O.N#N | 63 ± 3 |
| C#COC/C(C)=C(\C)N=N | 269 ± 3 |

From C#C[C@](C=O)([C@@H](C)Cl)[C@H](C)O

| product | barrier (kJ/mol) |
|---|---|
| C=C=C(C=O)C(C)Cl.CC=O | 185 ± 3 |
| C#C[C@]1([C@@H](C)Cl)[C@H](C)O[C@H]1O | 210 ± 3 |
| C=C=C(C=O)C(C)Cl.C=CO | 224 ± 3 |
| C#C/C(=C/O)C(C)Cl.C=CO | 231 ± 3 |
| C#C[C@@](C=C)(C=O)[C@H](C)O.Cl | 258 ± 3 |
| C=C=C(C=O)C(C)O.C=CCl | 261 ± 3 |
| C[C@@H](Cl)[C@H]1OC=C=C1[C@H](C)O | 320 ± 3 |